Computed reactions and their energies (gas phase, no zero-point energy; from a machine-learned potential, ±0.5 kcal/mol)

Reactant: S=C1CCC12CS2
Product: C=C1CCC(=S)S1
Reaction energy: -26.8 kcal/mol

Reactant: S=C1CCC12CS2
Product: S=C1CCC(=S)C1
Reaction energy: -19.9 kcal/mol

Reactant: S=C1CCC12CS2
Product: SC1=CCC12CS2
Reaction energy: 5.4 kcal/mol